Calculated barriers (gas phase, electronic energies; relative to separate molecules; ±9 kJ/mol)

B/C=C\C(C)S.C=C(C)OF
→ BC(CC(C)=O)[C-]1[SH+]C1C.F: barrier 47 kJ/mol